Computed barriers for different R in [R]NC(C)=O with phosphine (addition) (electronic energies, gas phase; relative to separate molecules; closed-shell steps only; lowest routes found; ±3 kJ/mol)

R = propargyl: C#CCNC(C)=O.P → C#CCNC(C)OP

R,barrier relative to R = H / kJ/mol,reaction energy / kJ/mol
H,0,-4
dimethylamino,-17,-7
difluoromethyl,-17,-9
2-furyl,-17,-13
methylsulfonyl,-12,-37
tert-butyl,-28,20
propargyl,-22,-7
trimethylsilyl,-5,2
(R = H: 292 kJ/mol)